Easiest reactions found, calculated (electronic energies, gas phase; products apart; closed-shell steps only; from a machine-learned potential)

FC1(Br)CCOCO1

| product | barrier (kcal/mol) | reaction energy (kcal/mol) |
|---|---|---|
| Br.FC1=CCOCO1 | 33.7 ± 0.6 | +23.3 ± 0.6 |
| O=C(F)CCOCBr | 39.9 ± 0.7 | -5.6 ± 0.6 |
| O=C(Br)CCOCF | 56.8 ± 0.6 | -1.6 ± 0.6 |
| BrC1=CCOCO1.F | 65.1 ± 0.6 | +21.0 ± 0.6 |
| FC1(CBr)COCO1 | 76.6 ± 0.6 | +2.4 ± 0.6 |
| C=CC(F)(Br)OCO | 80.7 ± 0.6 | +15.4 ± 0.6 |
| OCOC/C=C(/F)Br | 88.6 ± 0.6 | +25.4 ± 0.6 |

C/C(N)=C(/C(C)C)C(C)[SiH2]O

| product | barrier (kcal/mol) | reaction energy (kcal/mol) |
|---|---|---|
| C.C/C=C(/C(C)=N)C(C)[SiH2]O | 67.3 ± 0.8 | +12.3 ± 0.8 |
| C.C/C=C(\C(C)=N)C(C)[SiH2]O | 68.8 ± 0.8 | +8.6 ± 0.8 |

Cl[C@H]1C[C@@]2(CN=N2)N1

| product | barrier (kcal/mol) | reaction energy (kcal/mol) |
|---|---|---|
| C=N/N=C1\CC(Cl)N1 | 29.4 ± 0.6 | -17.5 ± 0.6 |
| C=C1CC(Cl)N1.N#N | 31.3 ± 2.1 | -57.2 ± 0.6 |
| C1=NC2(C1)CN=N2.Cl | 32.6 ± 0.6 | +21.1 ± 0.6 |

CC1=CC=C(CCl)CC1

| product | barrier (kcal/mol) | reaction energy (kcal/mol) |
|---|---|---|
| C=C1C=CC(C)(Cl)CC1 | 44.1 ± 0.6 | -2.0 ± 0.6 |
| CC1=CCC(CCl)C=C1 | 46.7 ± 0.6 | +2.6 ± 0.6 |
| CC1C=CC(CCl)=CC1 | 47.3 ± 0.6 | +3.4 ± 0.6 |
| C[C@H]1C=C[C@@]2(CCl)C[C@@H]12 | 66.8 ± 0.6 | +15.1 ± 0.6 |
| C[C@]12C=C[C@@H](CCl)[C@H]1C2 | 69.6 ± 0.6 | +15.0 ± 0.6 |
| C=C1C=CC(CCl)CC1 | 70.9 ± 0.6 | +2.0 ± 0.6 |
| CC1=C[C@H]2[C@H](Cl)[C@H]2CC1 | 73.6 ± 0.6 | +11.4 ± 0.6 |
| ClCC1=C[C@H]2C[C@H]2CC1 | 73.6 ± 2.1 | +11.2 ± 0.6 |

C=C=N[C@]1(N)[C@H](C)N1C

| product | barrier (kcal/mol) | reaction energy (kcal/mol) |
|---|---|---|
| CC#N.CC1C(=N)N1C | 34.1 ± 0.6 | -3.4 ± 0.6 |
| C=C/N=C(\N)C(C)N=C | 40.8 ± 0.6 | -30.7 ± 0.7 |
| C=C=NC(=N)C(C)NC | 53.1 ± 0.6 | -15.7 ± 0.6 |
| C=C=NC(N)(C=C)NC | 66.6 ± 0.7 | -8.4 ± 0.6 |

CB[C@H](F)[C@@H](F)ON

| product | barrier (kcal/mol) | reaction energy (kcal/mol) |
|---|---|---|
| BC.NO/C(F)=C/F | 45.8 ± 0.6 | +43.7 ± 0.6 |
| CB/C(F)=C\ON.F | 53.1 ± 0.6 | +13.1 ± 0.6 |
| CB/C=C(/F)ON.F | 69.0 ± 0.6 | +6.0 ± 0.6 |